Lowest calculated barriers found (gas phase, electronic energies; ±0.7 kcal/mol)

Reactions of C=NC(=O)/C(Cl)=C(\N)SC
  C=N/C(O)=C(\Cl)C(=N)SC   Ea = 11 kcal/mol, reaction energy 9 kcal/mol
  CSC(=N)C1(Cl)C(=O)N1C   Ea = 58 kcal/mol, reaction energy 23 kcal/mol